Computed reactant, transition state and product (gas phase, electronic energies; machine-learned potential, ±0.6 kcal/mol)

CC(=O)OC(=C=O)CO → CC1(O)OCC(=C=O)O1

15
reactant, positions in Å
C -0.0 -1.1 0.6
C -0.4 -1.9 -0.6
C 0.8 -1.5 1.5
O 1.4 -1.9 2.4
O -0.5 0.3 0.6
C 0.3 1.2 -0.0
C -0.3 2.5 0.1
O 1.3 0.9 -0.6
O 0.0 -1.4 -1.8
H -1.5 -1.9 -0.7
H -0.1 -2.9 -0.4
H -1.3 2.5 -0.4
H 0.3 3.3 -0.4
H -0.4 2.8 1.1
H 0.9 -1.0 -1.7

15
transition state, 47.7 kcal/mol above the reactant
C -0.1 -1.1 1.0
C -0.4 -1.6 -0.4
C 0.6 -1.7 1.9
O 1.1 -2.2 2.8
O -0.4 0.3 1.0
C 0.3 0.9 -0.1
C -0.4 2.1 -0.6
O 1.6 0.7 -0.2
O 0.1 -0.5 -1.3
H -1.5 -1.7 -0.6
H 0.1 -2.5 -0.7
H -1.5 1.9 -0.6
H -0.1 2.3 -1.6
H -0.2 2.9 0.1
H 1.2 -0.2 -0.9

15
product, 8.9 kcal/mol relative to the reactant
C -0.1 -1.1 1.0
C -0.5 -1.5 -0.4
C 0.5 -1.8 1.9
O 0.9 -2.5 2.7
O -0.2 0.3 1.0
C 0.3 0.7 -0.3
C -0.5 2.0 -0.7
O 1.6 1.0 -0.3
O -0.0 -0.4 -1.2
H -1.6 -1.5 -0.5
H -0.1 -2.4 -0.8
H -1.5 1.8 -0.6
H -0.2 2.3 -1.7
H -0.2 2.8 0.0
H 2.1 0.1 -0.3

Bond lengths, start to saddle to product (Å; atoms in order): O9–H15 0.96, 1.24, 2.34; C6–O9 3.19, 1.82, 1.42; O8–H15 2.20, 1.22, 0.96


C[Si](C)(C)C(=O)C=O → C[Si](C)(C)C=O.[C-]#[O+] (loss of carbon monoxide)

18
reactant, positions in Å
O -2.0 1.1 1.2
C -0.9 1.1 0.9
C 0.0 2.2 1.4
O 1.2 2.3 1.1
Si -0.1 -0.3 -0.2
C 1.3 -1.1 0.8
C -1.4 -1.5 -0.6
C 0.6 0.5 -1.7
H -0.5 2.9 2.0
H 2.1 -0.4 1.0
H 1.7 -2.0 0.2
H 0.9 -1.6 1.7
H -1.1 -2.3 -1.2
H -2.3 -1.0 -1.1
H -1.9 -1.9 0.3
H -0.2 1.0 -2.3
H 1.4 1.2 -1.5
H 1.0 -0.3 -2.4

18
transition state, 49.5 kcal/mol above the reactant
O -2.1 1.4 1.6
C -1.5 0.7 0.9
C 0.4 1.9 1.0
O 1.6 2.1 0.9
Si -0.1 -0.2 -0.1
C 1.1 -1.0 1.0
C -1.2 -1.6 -0.7
C 0.4 0.7 -1.6
H -0.2 2.6 1.6
H 2.0 -0.4 1.2
H 1.4 -1.9 0.6
H 0.7 -1.2 2.0
H -0.6 -2.3 -1.4
H -2.0 -1.3 -1.4
H -1.6 -2.2 0.1
H -0.4 1.3 -2.0
H 1.3 1.3 -1.5
H 0.6 -0.0 -2.4

18
product, 2.4 kcal/mol relative to the reactant
O -2.3 0.6 3.8
C -1.6 -0.0 3.1
C -0.2 1.6 0.5
O 0.5 2.1 1.3
Si 0.2 -0.0 -0.4
C 1.4 -1.0 0.7
C -1.4 -0.9 -0.7
C 1.0 0.4 -2.0
H -1.1 2.2 0.2
H 2.3 -0.4 0.9
H 1.7 -1.9 0.2
H 0.9 -1.2 1.6
H -1.2 -1.8 -1.3
H -2.1 -0.3 -1.2
H -1.8 -1.2 0.3
H 0.3 1.0 -2.6
H 1.9 1.0 -1.9
H 1.2 -0.5 -2.6

Bond lengths, start to saddle to product (Å; atoms in order): C2–C3 1.53, 2.30, 3.43; C2–Si5 1.93, 1.94, 3.99; C3–Si5 3.00, 2.45, 1.92


CS(=O)C(=O)C(=O)OC(F)(F)F → CSOC(=O)OC(F)(F)F.[C-]#[O+] (loss of carbon monoxide)

15
reactant, positions in Å
O -2.0 -1.1 -1.0
C -1.4 -0.3 -0.5
C -0.3 0.6 -1.2
O -0.6 1.4 -2.0
S -1.7 0.3 1.3
C -0.9 -1.2 1.9
O -0.7 1.4 1.4
O 0.9 0.1 -0.8
C 2.0 0.7 -1.3
F 2.1 0.6 -2.6
F 3.0 0.1 -0.8
F 2.0 2.0 -1.0
H 0.1 -1.2 1.6
H -1.5 -2.1 1.6
H -0.9 -1.1 3.0

15
transition state, 19.1 kcal/mol above the reactant
O -1.8 -1.0 -1.7
C -1.4 -0.3 -0.8
C -0.4 1.0 -0.6
O -0.4 1.9 -1.4
S -1.9 0.1 1.2
C -0.8 -1.2 1.9
O -0.9 1.3 0.8
O 0.9 0.4 -0.3
C 1.9 0.6 -1.2
F 1.6 0.2 -2.4
F 2.9 -0.2 -0.8
F 2.4 1.8 -1.2
H 0.0 -1.4 1.3
H -1.4 -2.1 2.1
H -0.4 -0.8 2.9

15
product, -16.5 kcal/mol relative to the reactant
O -2.7 -1.3 -2.9
C -2.1 -0.6 -2.2
C -0.2 1.2 -0.4
O -0.1 2.1 -1.1
S -1.5 -0.4 1.3
C -0.3 -0.4 2.6
O -1.2 1.1 0.5
O 0.6 0.0 -0.4
C 1.7 0.0 -1.3
F 1.2 0.1 -2.6
F 2.3 -1.1 -1.1
F 2.5 1.0 -1.1
H 0.7 -0.5 2.2
H -0.6 -1.3 3.2
H -0.4 0.5 3.2

Bond lengths, start to saddle to product (Å; atoms in order): C2–C3 1.53, 1.70, 3.16; C2–S5 1.85, 2.13, 3.56; C3–O7 2.81, 1.60, 1.34